Easiest reactions found, calculated (gas phase, no zero-point energy; products apart; from a machine-learned potential)

**CCB(S)CN=C(C)C**

| product | barrier (kJ/mol) | reaction energy (kJ/mol) | kind |
|---|---|---|---|
| CCB([S-])C[NH+]=C(C)C | 40 ± 3 | +28 ± 3 | [1,4] hydrogen shift |
| C.CCB1CN=C(C)S1 | 310 ± 3 | -19 ± 3 | loss of methane |


**CCCC(O)=C=NCC**

| product | barrier (kJ/mol) | reaction energy (kJ/mol) | kind |
|---|---|---|---|
| C=C.CCCC(O)C#N | 150 ± 3 | -25 ± 3 | loss of ethylene |
| CC/N=C/C1(O)CCC1 | 185 ± 9 | -56 ± 3 |  |
| CCCC=O.[C-]#[N+]CC | 268 ± 3 | -1 ± 3 |  |
| CCC=C=C=NCC.O | 338 ± 3 | +79 ± 3 | loss of water |